Calculated reactions (electronic energies, gas phase; ±0.03 eV)

Reactions of C=N/C(O)=N/CCO
* C=[NH+]/C([O-])=N/CCO, barrier 1.63 eV  ([1,3] hydrogen shift)
* C#N.O[C]NCCO, barrier 3.41 eV  (loss of hydrogen cyanide)